Ring closure (ring of 5): 5 computed examples (gas phase, no zero-point energy; closed-shell steps only; machine-learned potential, ±0.02 eV)

reaction energy in eV
- CC(=C=S)[C@@](C)(N)[C@@H](C)N → CC1=C([S-])[NH2+][C@H](C)[C@]1(C)N: -0.31
- C=C=NC(=C)ON → C=C1[N-]C(=C)O[NH2+]1: 0.42
- C=C(PON)C(C)=O → C/C([O-])=C1/C[NH2+]OP1: 0.72
- C=C=NC(=C)ON → NOC1=N[C]CC1: 1.01
- O=C=Cc1cc(Br)cs1 → O=C1C=C2C=C(Br)C1S2: 3.14